Calculated barriers (gas phase, no zero-point energy; relative to separate molecules; closed-shell steps only)

**CC(=O)NC=S.CC[SiH](C)S**
* CC[Si@@H](C)S[C@](C)(O)NC=S, Ea = 33.4 ± 0.8 kcal/mol
* CC[Si](C)([S-])[SH+]CNC(C)=O, Ea = 38.5 ± 0.8 kcal/mol
* CC[Si@@H](C)S[C@H](S)NC(C)=O, Ea = 40.6 ± 0.8 kcal/mol
* CC[Si@@H](S)C[C@](C)(O)NC=S, Ea = 83.7 ± 0.8 kcal/mol


**C=C1C[C@@]1(C)[C@](N)(O)F**
* C=C1CC1(C)C(N)=O.F, Ea = 22.7 ± 0.6 kcal/mol
* C=C1CC1(C)C(=N)O.F, Ea = 35.4 ± 0.6 kcal/mol
* C=C1CC1(C)C(=O)F.N, Ea = 39.7 ± 0.6 kcal/mol
* CC1=C(C)C1.NC(=O)F, Ea = 54.2 ± 0.6 kcal/mol
* C=C1CC1(C)C(=N)F.O, Ea = 62.1 ± 0.6 kcal/mol
* CC1=C(C)C1.N=C(O)F, Ea = 69.9 ± 0.6 kcal/mol
* C=C1CC1C.NC(=O)F, Ea = 75.8 ± 0.6 kcal/mol
* C[C@@]12C[C@]1(C)N[C@@]2(O)F, Ea = 81.5 ± 0.6 kcal/mol


**COC1=C(O)C(C)(C)C=C=N1**
* C#C/N=C(/OC)C(O)=C(C)C, Ea = 24.9 ± 0.8 kcal/mol
* COC1=NC#CC(C)(C)C1O, Ea = 50.9 ± 0.8 kcal/mol
* C=O.CC1(C)C=CN=C=C1O, Ea = 76.1 ± 0.9 kcal/mol


**O=C1CC=C1C(O)=C=C=S**
* C=CC(=C=O)C(O)=C=C=S, Ea = 31.8 ± 0.7 kcal/mol
* O=C1C=C/C1=C(\O)C=C=S, Ea = 70.7 ± 0.7 kcal/mol
* O=C(C#C[S-])/C=C/CC#[O+], Ea = 77.5 ± 0.8 kcal/mol
* O=C1[C@@H]2C[C@]12C(O)=C=C=S, Ea = 79.0 ± 2.1 kcal/mol
* O=C1C=CC1.O=C=C=C=S, Ea = 87.2 ± 0.7 kcal/mol
* OC(=C=C=S)C1=CC=C1O, Ea = 92.0 ± 0.8 kcal/mol


**CCCOCC(F)=C=S**
* FC1(C=S)CCCOC1, Ea = 57.7 ± 0.6 kcal/mol
* C=CC.OCC(F)=C=S, Ea = 71.7 ± 0.6 kcal/mol
* CCCOC=C=C=S.F, Ea = 73.0 ± 0.6 kcal/mol


**CC(C)(O)CS.OC=C=C(Cl)Cl**
* CC(C)(O)C[S-].[OH+]=CC=C(Cl)Cl, Ea = 24.1 ± 2.2 kcal/mol
* CC(C)(O)CS/C(=C\O)C(Cl)Cl, Ea = 51.3 ± 0.9 kcal/mol


**C[Si](O)(C=O)CCO**
* C[Si@@]1(CCO)O[C@H]1O, Ea = 55.1 ± 0.6 kcal/mol
* C[Si@@]1(O)CCO[C@@H]1O, Ea = 56.4 ± 0.6 kcal/mol
* C=C[Si](C)(O)C=O.O, Ea = 63.4 ± 0.6 kcal/mol
* CC=O.OCC[Si-]=[OH+], Ea = 65.2 ± 0.6 kcal/mol
* CCO.C[Si](=O)C=O, Ea = 74.9 ± 0.6 kcal/mol
* C=O.C[Si](C)(O)C=O, Ea = 92.2 ± 0.6 kcal/mol


**C1=NN=CNC1**
* C1=NNC=[NH+][CH-]1, Ea = 50.4 ± 0.4 kcal/mol
* C1=NCCN=N1, Ea = 55.3 ± 0.5 kcal/mol
* C=C/N=N/C=N, Ea = 63.1 ± 2.1 kcal/mol
* [C]1NCC=NN1, Ea = 66.3 ± 0.5 kcal/mol
* C1N=NC2CN12, Ea = 68.5 ± 0.4 kcal/mol
* [C]1CNC=NN1, Ea = 75.5 ± 0.4 kcal/mol


**C1=C2[CH-][NH+]12.S=C=C=CS**
* S=C1/C(=C/S)C2[C-]3C1[NH+]32, Ea = 1.1 ± 0.7 kcal/mol


**C=C1[C@@H]2C[C@]12C#CO**
* CC1=CCC1=C=C=O, Ea = 34.2 ± 0.5 kcal/mol
* C=C=CC(=C)C#CO, Ea = 42.4 ± 0.3 kcal/mol
* C=C1[C@@H]2C[C@]12C=C=O, Ea = 58.5 ± 0.3 kcal/mol
* C=C1CCC1=C=C=O, Ea = 59.7 ± 0.4 kcal/mol


**CCCC(S)OC**
* CC/C=C\S.CO, Ea = 73.5 ± 0.5 kcal/mol
* CCC[CH-][SH+]OC, Ea = 75.0 ± 0.6 kcal/mol
* CCCC(=S)OC.[H][H], Ea = 81.7 ± 0.5 kcal/mol


**CC(N)(C#N)C1=CN1**
* CC1(C#N)[NH2+]C=C1[NH-], Ea = 19.9 ± 2.1 kcal/mol
* CC(N)(C#N)C1=NC1, Ea = 80.2 ± 2.1 kcal/mol